Loss of acetaldehyde, calculated barrier and reaction energy (gas phase, electronic energies; products apart; closed-shell steps only; machine-learned potential)

barrier, reaction energy in kcal/mol
[SiH3]C1=NOCC1 → CC=O.N#C[SiH3]: 60.2 ± 0.5, -24.7 ± 0.4
CC#CC(C)NOCC → CC#CC(C)N.CC=O: 60.4 ± 2.1, -26.8 ± 0.6
C/C(=C/N)CC(C)O → CC(C)=CN.CC=O: 89.5 ± 0.6, +16.5 ± 0.6
C[C@@H](O)C1=C[C@@H]1Cl → CC=O.ClC1C=C1: 82.2 ± 0.5, +17.7 ± 0.5
C[C@H](N)C#C[C@@H](C)O → C#CC(C)N.CC=O: 79.7 ± 0.6, +14.9 ± 0.6
O=[N+]([O-])C1=NOCC1 → CC=O.N#C[N+](=O)[O-]: 78.6 ± 0.6, +2.8 ± 0.6
C=CO[C@@H](O)[C@H](O)[C@H](N)Cl → CC=O.N[C@H](Cl)[C@@H](O)C=O: 39.6 ± 0.7, +3.9 ± 0.7
CC(=O)NC1=NOCC1 → CC(=O)NC#N.CC=O: 76.5 ± 0.7, -12.4 ± 0.6
C/C(=C/N)CC(C)O → C=C(C)CN.CC=O: 52.1 ± 0.6, +21.3 ± 0.6
CC1=C=C[C@@H]([C@H](C)O)CC1 → CC1=C=CCCC1.CC=O: 90.1 ± 0.4, +15.4 ± 0.4
CCCC=C=NCC(C)O → C=N/C=C\CCC.CC=O: 51.7 ± 0.7, +9.9 ± 0.7
C=CO[C@@H](O)[C@H](O)[C@H](N)Cl → CC=O.NC(Cl)/C(O)=C/O: 52.1 ± 0.7, +9.4 ± 0.7